Computed reactions and their energies (electronic energies, gas phase; products apart; machine-learned potential, ±0.6 kcal/mol)

Reactant: CC1(N)COC(O)=N1
Product: CC1(N)COC(=O)N1
Reaction energy: -15 kcal/mol

Reactant: CC1(N)COC(O)=N1
Product: CC(N)(CO)N=C=O
Reaction energy: 0 kcal/mol

Reactant: CC1(N)COC(O)=N1
Product: CC(=N)COC(=N)O
Reaction energy: 13 kcal/mol

Reactant: CC1(N)COC(O)=N1
Product: Cc1coc(O)n1.N
Reaction energy: 9 kcal/mol

Reactant: CC1(N)COC(O)=N1
Product: CO/C(O)=N\C(C)=N
Reaction energy: 16 kcal/mol

Reactant: CC1(N)COC(O)=N1
Product: C=C1COC(O)=N1.N
Reaction energy: 18 kcal/mol